Calculated relative energies of isomers, kJ/mol (gas phase, no zero-point energy; best shapes found; machine-learned potential, ±3 kJ/mol)

CC(=N)C(=O)C(C)C(C)=N  0
CC1=NN[C@H](C)[C@H](C)C1=O  19
C=C1NN[C@H](C)[C@H](C)C1=O  95
C/C=C(O)/C(C)=N\N=C\C  99
C\C=N/N=C(C)\C(O)=C/C  133
C=CN/N=C(C)\C(O)=C\C  159